Computed reactions, easiest found (electronic energies, gas phase; reactants and products apart; from a machine-learned potential)

product, barrier, reaction energy (kJ/mol)

Reactions of C=C1N=CN(C)C1(O)/C=N\C
C=N[C@@H]1[C@]2(C)N=CN(C)[C@]12O	218 ± 9	43 ± 3

Reactions of BPC1OS1.NCCC=C=O
BPC=O.NCCC1SC1=O	41 ± 3	-141 ± 3

Reactions of N#C[C@@H]1C[C@@H]1F.OC1=CC/1=N/P
N=C([PH2]=NC1=CC1=O)[C@@H]1C[C@@H]1F	47 ± 4	-41 ± 4  (addition)
N=C(OC1=CC/1=N/P)[C@@H]1C[C@@H]1F	157 ± 4	-19 ± 4  (addition)

Reactions of C=C(CC=O)C(C)Cl
C=CC(=C)CC=O.Cl	221 ± 2	71 ± 2  (loss of hydrogen chloride)
C=C(/C=C/O)C(C)Cl	278 ± 2	24 ± 2  ([1,3] hydrogen shift)
C/C(Cl)=C1\CCOC1	315 ± 9	4 ± 2
C/C(Cl)=C1/CCOC1	316 ± 9	5 ± 2